Calculated reactions (gas phase, electronic energies; products apart)

CN/C=C(\C)[CH:1]([OH:2])[F:3] → CN/C=C(\C)[CH:1]=[O:2].[FH:3] (loss of hydrogen fluoride): broken C1–F3, O2–H4; formed F3–H4; barrier 29.4 ± 0.6 kcal/mol, ΔE = +1.9 ± 0.6 kcal/mol

CN/C=[C:1](\C)[CH:2](F)[OH:3] → CN/C=[CH:1]\C.F[CH:2]=[O:3] (fragmentation): broken C1–C2, O3–H4; formed C1–H4; barrier 60.9 ± 0.6 kcal/mol, ΔE = +10.7 ± 0.6 kcal/mol

---

CN=C=NC(=[O:1])[S:2][CH:3]1N=[CH:4]1 → CN=C=NC([O:1][CH:4]1N=[CH:3]1)=[S:2] ([3,3] sigmatropic shift): broken S2–C3; formed O1–C4; barrier 25.6 ± 0.8 kcal/mol, ΔE = +14.5 ± 0.7 kcal/mol

CN=C=NC(=O)S[CH:1]1N=[CH:2]1 → CN=C=NC(=O)S[CH2:1][N+]#[C-:2] (rearrangement): broken C1–C2, C2–H3; formed C1–H3; barrier 41.7 ± 0.7 kcal/mol, ΔE = -17.9 ± 0.7 kcal/mol

CN=C=N[C:1](=O)[S:2][CH:3]1C=[N:4]1 → CN=C=N[C:1](=O)/[N:4]=C\[CH:3]=[S:2] (rearrangement): broken C1–S2, C3–N4; formed C1–N4; barrier 42.1 ± 2.1 kcal/mol, ΔE = -20.2 ± 0.7 kcal/mol

CN=[C:1]=NC(SC1[CH:3]=[N:4]1)=[O:2] → C/N=[C:1]1\N=C2S[C@@H]3[C@H:3]([O:2]2)[N:4]31 (rearrangement): formed C1–N4, O2–C3; barrier 50.7 ± 0.7 kcal/mol, ΔE = +34.9 ± 0.7 kcal/mol

C1=NC1SC(N=[C:2]=N[CH3:1])=[O:3] → C1=NC1S/C(=N/[C:2]1=N[CH2:1]1)[OH:3] (rearrangement): broken C1–H4; formed C1–C2, O3–H4; barrier 53.3 ± 0.8 kcal/mol, ΔE = +30.1 ± 0.7 kcal/mol

CN=C=NC(=[O:1])[S:2][CH:3]1N=[CH:4]1 → CN=C=NC([OH:1])=[S:2].N1=[C:4]=[CH:3]1 (fragmentation): broken S2–C3, C4–H5; formed O1–H5; barrier 57.0 ± 0.8 kcal/mol, ΔE = +60.7 ± 0.7 kcal/mol